Computed reactions, easiest found (gas phase, no zero-point energy; reactants and products apart; closed-shell steps only)

Reactions of C=C=N[C@@H]1C[C@]1(C)CCC
  C=C/N=C/CC(=C)CCC   barrier 59.8 ± 0.7 kcal/mol   ΔE -12.9 ± 0.7 kcal/mol
  C=C=NCCC(=C)CCC   barrier 71.1 ± 0.7 kcal/mol   ΔE -3.4 ± 0.7 kcal/mol
  C=C=N/C(C)=C(/C)CCC   barrier 71.5 ± 0.7 kcal/mol   ΔE -10.5 ± 0.7 kcal/mol
  C=C=NC(=C)C(C)CCC   barrier 72.0 ± 2.1 kcal/mol   ΔE -6.9 ± 0.7 kcal/mol
  C#C/N=C/CC(C)CCC   barrier 76.1 ± 0.8 kcal/mol   ΔE 5.2 ± 0.7 kcal/mol
Reactions of C[C@@H]1O[C@H]1N=N.N#CC1(F)C=N1
  C[C@@H]1O/C1=N/NC(=N)[C@]1(F)C=N1   barrier 32.1 ± 2.2 kcal/mol   ΔE -16.9 ± 0.8 kcal/mol
  C[C@@H]1O[C@H]1/N=N\C(=N)[C@]1(F)C=N1   barrier 45.2 ± 0.9 kcal/mol   ΔE -7.3 ± 0.8 kcal/mol
Reactions of O=CNC(=O)CO
  N=COC(=O)CO   barrier 43.3 ± 0.5 kcal/mol   ΔE 17.0 ± 0.5 kcal/mol
  O=C(CO)/N=C/O   barrier 46.1 ± 0.5 kcal/mol   ΔE 12.4 ± 0.5 kcal/mol
  O=C/N=C(/O)CO   barrier 46.6 ± 0.5 kcal/mol   ΔE 15.5 ± 0.5 kcal/mol
  O=CN/C(O)=C\O   barrier 74.5 ± 0.5 kcal/mol   ΔE 17.9 ± 0.5 kcal/mol
  CO.O=C=NC=O   barrier 93.2 ± 0.5 kcal/mol   ΔE 24.8 ± 0.5 kcal/mol
Reactions of NC/N=C\N1CS1
  N/C=N/C=N/CS   barrier 33.4 ± 0.5 kcal/mol   ΔE -32.2 ± 0.5 kcal/mol